Addition: 15 computed examples (gas phase, no zero-point energy; relative to separate molecules; closed-shell steps only)

(barrier, reaction energy; kJ/mol)
C/C=C\c1cccs1.Oc1ccccc1 → CC[C@@H](c1cccs1)[C@H]1C=CC=CC1=O: 136 ± 5, -17 ± 4
NC1=NCSC1.O=c1occ(CF)o1 → N[C@@]1([C@@]2(CF)COC(=O)O2)CSC=N1: 148 ± 4, -96 ± 4
C/C=C\COC.C=COC → CO/C=C/[C@@H](C)[C@@H](C)OC: 160 ± 2, -112 ± 2
C=C/C=C/C(F)F.CN(C)C → C/C=C\C(CN(C)C)C(F)F: 166 ± 3, -94 ± 3
C/C=C\Cc1ccccc1.C=CO → C[C@@H](O)[C@@H](C)/C=C/c1ccccc1: 170 ± 2, -113 ± 2
C=C(C)S(C)(=O)=O.P → CC(CP)S(C)(=O)=O: 181 ± 2, -105 ± 2
C#CC/C=C/C=C.CBC → C#CCC/C=C/CB(C)C: 187 ± 3, -129 ± 3
BC.C=C/C=C\C#CC → CBC/C=C/CC#CC: 194 ± 3, -117 ± 3
C=C/C=C\F.CN → C=CCC(F)NC: 195 ± 2, -107 ± 2
C=C/C=C/CO.c1c[nH]cn1 → C=C[C@@H](CCO)[C@@H]1C=NC=N1: 199 ± 3, -19 ± 3
C=C/C=C\C1CC1.CO → COC/C=C\CC1CC1: 231 ± 2, -48 ± 2
C=C(C)c1ccco1.O → CC(C)=C1OC=CC1O: 253 ± 2, 22 ± 2
C=C/C=C/C(F)(F)F.O → C/C=C/C(O)C(F)(F)F: 318 ± 3, -45 ± 3
C/C=C\SC.CP(C)C → CCC(CP(C)C)SC: 383 ± 3, -85 ± 3
C=C/C=C/SC.C=COC → C=CCC(/C=C\OC)SC: 386 ± 3, -72 ± 3